Lowest calculated barriers found (electronic energies, gas phase; products apart; closed-shell steps only; machine-learned potential)

# NC(=O)C(C(=O)O)c1ccccc1
1. N/C(O)=C\c1ccccc1.O=C=O; Ea = 24.8 ± 0.9 kcal/mol, ΔE = 14.6 ± 0.9 kcal/mol  (loss of carbon dioxide)
2. NC(=O)/C=C1/C=CC=CC1.O=C=O; Ea = 62.5 ± 0.9 kcal/mol, ΔE = 22.3 ± 0.9 kcal/mol  (loss of carbon dioxide)
3. N=C=O.O=C(O)Cc1ccccc1; Ea = 83.6 ± 0.9 kcal/mol, ΔE = 16.7 ± 0.9 kcal/mol  (loss of isocyanic acid)
4. NC(=O)[C@@H]1C(=O)O[C@H]2C=CC=C[C@H]12; Ea = 92.7 ± 0.9 kcal/mol, ΔE = 32.3 ± 0.9 kcal/mol
5. NC(=O)[C@@]1(c2ccccc2)O[C@@H]1O; Ea = 95.0 ± 2.2 kcal/mol, ΔE = 35.7 ± 0.9 kcal/mol
6. O=C(O)[C@@H]1C(=O)N[C@H]2CC=CC=C12; Ea = 95.3 ± 0.9 kcal/mol, ΔE = 22.8 ± 0.9 kcal/mol

# C#CCC(c1ccccc1)S(C)(=O)=O
1. C#CCC(c1ccccc1)=S(C)(=O)O; Ea = 68.2 ± 1.0 kcal/mol, ΔE = 47.4 ± 1.0 kcal/mol  ([1,3] hydrogen shift)